Computed barriers and reaction energies (electronic energies, gas phase; products apart; closed-shell steps only)

reactant: CP[C@H:1]1[C@H:2](S)[CH2:3][C@@H:4]1Cl
product: CP/[CH:1]=[CH:4]/Cl.S[CH:2]=[CH2:3]
bonds: broken C1-C2, C3-C4
barrier: 256 ± 9 kJ/mol
reaction energy: 101 ± 2 kJ/mol